Addition, calculated (electronic energies, gas phase; relative to separate molecules; closed-shell steps only; from a machine-learned potential)

barrier, reaction energy in kcal/mol
- BC.c1ccncc1 → CBC1C=NC=CC1: 15.1 ± 0.6, -0.4 ± 0.6
- BrCC1C=CC1.CN1C=CCN1 → CN1NC=C[C@@H]1[C@H]1C[C@@H](CBr)C1: 37.6 ± 1.0, -32.7 ± 0.8
- C=[N+](C)[O-].NCc1ccccn1 → CN(O)Cc1cccnc1CN: 38.5 ± 0.9, -21.1 ± 0.8
- C=C(C)C(=O)Br.N#CC=O → CC(CN=C=C=O)C(=O)Br: 38.6 ± 0.7, +16.7 ± 0.7
- CC(C)=CCF.O=C1CSC1Cl → CC(C)C(CF)OC1=C(Cl)SC1: 40.5 ± 0.8, -1.0 ± 0.8
- Br.NC(=O)c1ccccn1 → NC(=O)C1=NCC=CC1Br: 41.0 ± 0.7, +14.4 ± 0.8
- COc1ccccn1.[SiH4] → CO[C@@H]1C=C[C@@H]([SiH3])C=N1: 44.7 ± 0.7, +9.8 ± 0.7
- CCc1ccccn1.c1c[nH]cn1 → CCC1=NC(c2cnc[nH]2)C=CC1: 51.5 ± 0.9, +5.7 ± 0.9
- Br.COc1ccccn1 → COC1=CCC(Br)C=N1: 54.5 ± 2.2, +18.9 ± 0.7
- C#N.FC(F)(F)c1ccccn1 → N#CC1C=CCN=C1C(F)(F)F: 54.6 ± 0.9, +9.8 ± 0.8
- CBC.CP(C)c1ccccn1 → CBCC1C=CCC(P(C)C)=N1: 58.5 ± 0.8, +7.8 ± 0.8
- F.c1ccc(-c2cccs2)nc1 → FC1(c2cccs2)C=CCC=N1: 60.8 ± 0.8, +23.0 ± 0.8
- Cc1ccccn1.NO → CC1=CC(NO)CC=N1: 61.8 ± 0.6, +12.0 ± 0.6
- BC.Oc1ccccn1 → BCC1(O)C=CCC=N1: 62.4 ± 0.7, +17.4 ± 0.6
- C=Cc1ccccn1.F → C=C[C@@H]1N=CC=C[C@H]1F: 69.6 ± 0.6, +25.9 ± 0.6